Isomers, calculated energies in kJ/mol (electronic energies, gas phase; best shapes found; machine-learned potential, ±2 kJ/mol)

isomer,energy
CS[C@]1(Cl)S[C@H]1C,0
C=CC(S)(Cl)SC,25
CS[C@]1(S)C[C@@H]1Cl,44

isomer,energy
CC(Cl)(C#CC#N)CF,0
CCC(F)(Cl)C#CC#N,3
CC(=C=C(Cl)C#N)CF,12
[C-]#[N+]C#CC(C)(Cl)CF,117
N=C=C=C1CC1(Cl)CF,177
C[C@]1(Cl)C(=C=C=N)[C@@H]1F,184
C[C@]1(Cl)C(=C=C=N)[C@H]1F,191

isomer,energy
CC[Si](C)(C)SC#N,0
C[Si](C)(C)CN=C=S,60
C[Si]1(C)CN=C(S)C1,83
C[Si](C)(C)SC1=NC1,140
C[Si](C)(C)/C=N/C=S,164
C[Si](C)(C)CC1=NS1,184
C[Si](C)(C)C1N=C1S,220

isomer,energy
CC#CCN=C=S,0
C=C=C(C)SC#N,11
CC1=CC1N=C=S,51
CC1=C(SC#N)C1,83
CC1=C2CN=C2S1,225